Calculated reactions (gas phase, no zero-point energy; relative to separate molecules; closed-shell steps only)

From CC/C(=C1\CN1C)C(C)Cl
- C/C=C(/CC)C1(Cl)CN1C: Ea = 31 ± 1 kcal/mol  ([1,3] shift of a group)
- [CH2-][N+]1=C([C@@H](CC)[C@H](C)Cl)C1: Ea = 63 ± 1 kcal/mol  ([1,4] hydrogen shift)
- C=NC/C=C(/CC)C(C)Cl: Ea = 69 ± 1 kcal/mol

---

From CCC(C)(CCNO)NC
- CCC(C)(CC=N)NC.O: Ea = 60 ± 1 kcal/mol  (loss of water)
- C=C(CC)CCNO.CN: Ea = 72 ± 1 kcal/mol  (loss of methylamine)
- C=C(CCNO)NC.CC: Ea = 100 ± 2 kcal/mol  (loss of ethane)
- C/N=C(\C)CCNO.CC: Ea = 100 ± 1 kcal/mol  (loss of ethane)
- CC/C(C)=N\C.CCNO: Ea = 102 ± 1 kcal/mol
- CCC(C)(CC)NC.N=O: Ea = 108 ± 1 kcal/mol

---

From CO/N=C(/[C@@H](C)O)[C@@H](C)Br
- Br.C=C/C(=N\OC)C(C)O: Ea = 50 ± 1 kcal/mol  (loss of hydrogen bromide)
- CON[C@]1([C@@H](C)Br)O[C@@H]1C: Ea = 58 ± 1 kcal/mol
- CON/C(=C(\C)O)C(C)Br: Ea = 65 ± 1 kcal/mol  ([1,3] hydrogen shift)
- C.C/C(Br)=C(/N=O)C(C)O: Ea = 79 ± 2 kcal/mol  (loss of methane)
- CC=O.CO/N=C\C(C)Br: Ea = 91 ± 1 kcal/mol  (loss of acetaldehyde)

---

From CC/C=N/NN.OC1NC1=C=S
- CC[C@@H](NNN)C(=S)C1=N[C@H]1O: Ea = 17 ± 1 kcal/mol  (addition)